Lowest calculated barriers found (gas phase, no zero-point energy; products apart; closed-shell steps only)

C/C=C1/CC(=O)O1
- C=C=CC.O=C=O: energy change 0 ± 1 kcal/mol, barrier 49 ± 1 kcal/mol  (retro-[2+2] cycloaddition)
- C=C[C@@]12C[C@]1(O)O2: energy change 70 ± 1 kcal/mol, barrier 78 ± 1 kcal/mol
C=C(C)C(NS)C1=NC1
- C=C(C)C1NS/C1=N\C: energy change -25 ± 1 kcal/mol, barrier 60 ± 1 kcal/mol
- C=C(C)C1(NS)CC1=N: energy change -2 ± 1 kcal/mol, barrier 73 ± 2 kcal/mol
- CC1(C)[C@@H](NS)[C@]12C=N2: energy change 18 ± 1 kcal/mol, barrier 75 ± 1 kcal/mol
- C=CC.SN/C=C1C=N\1: energy change 40 ± 1 kcal/mol, barrier 87 ± 2 kcal/mol  (loss of propene)
CC[C@@]1(C)CS[C@H]1N
- CCC(C)(C=N)CS: energy change 1 ± 1 kcal/mol, barrier 36 ± 1 kcal/mol
- C=S.CC/C(C)=C\N: energy change 30 ± 1 kcal/mol, barrier 42 ± 1 kcal/mol  (retro-[2+2] cycloaddition)
- C=C(C)CC.NC=S: energy change 11 ± 1 kcal/mol, barrier 56 ± 1 kcal/mol  (retro-[2+2] cycloaddition)
- CCC(C)(C)C(N)=S: energy change -16 ± 1 kcal/mol, barrier 74 ± 2 kcal/mol
N=C[C@@H]1C[C@H](Br)[C@H]1S
- N=CCCC(Br)C=S: energy change -2 ± 1 kcal/mol, barrier 66 ± 1 kcal/mol
- N=CC(C=S)CCBr: energy change 0 ± 1 kcal/mol, barrier 70 ± 1 kcal/mol
[C]1OC2ON12
- N#COC=O: energy change -118 ± 1 kcal/mol, barrier 1 ± 1 kcal/mol
- O=CN1[C]O1: energy change -35 ± 1 kcal/mol, barrier 24 ± 1 kcal/mol
CC1OCC(N)=C1F
- C=C(N)C(F)C(C)=O: energy change -9 ± 1 kcal/mol, barrier 63 ± 2 kcal/mol
- C=C/C(F)=C(/N)CO: energy change 4 ± 1 kcal/mol, barrier 68 ± 1 kcal/mol
- C.Nc1cocc1F: energy change 9 ± 1 kcal/mol, barrier 75 ± 1 kcal/mol  (loss of methane)
- CC1=C(F)C(=N)CO1.[H][H]: energy change 24 ± 1 kcal/mol, barrier 89 ± 1 kcal/mol  (loss of hydrogen)
CC1CC=C=NC1
- C=CC.C=CC#N: energy change -16 ± 1 kcal/mol, barrier 23 ± 1 kcal/mol  (retro-[4+2] cycloaddition)
- C#CN=C.C=CC: energy change 27 ± 1 kcal/mol, barrier 50 ± 1 kcal/mol  (retro-[4+2] cycloaddition)
C=C(C)C(=C)CNCC
- CCNCC1=C(C)CC1: energy change 7 ± 1 kcal/mol, barrier 46 ± 1 kcal/mol  (ring closure (ring of 4))
- C=C(C)C1CCCNC1: energy change -17 ± 1 kcal/mol, barrier 104 ± 1 kcal/mol